Reactions found by calculation (gas phase, electronic energies; products apart; ±0.6 kcal/mol)

C[C@@H:4](N)[C@@H:3](Br)[O:2]C#[CH:1] → C(=[CH2:1])=[O:2].C/[C:4](N)=[CH:3]\Br (loss of ketene): broken O2–C3, C4–H5; formed C1–H5; Ea = 38.3 kcal/mol   ΔE -20.1 kcal/mol

C#CO[C@@H:1]([Br:2])[C@H:3](C)N → C#CO/[CH:1]=[C:3](/C)N.[BrH:2] (loss of hydrogen bromide): broken C1–Br2, C3–H4; formed Br2–H4; Ea = 52.6 kcal/mol   ΔE +16.2 kcal/mol

C#[C:1][O:2][C@H:3]([C@H](C)N)[Br:4] → C#[C:1][Br:4].CC(N)[CH:3]=[O:2] (fragmentation): broken C1–O2, C3–Br4; formed C1–Br4; Ea = 59.4 kcal/mol   ΔE +8.5 kcal/mol

C[C@H]([C@@H](Br)O[C:2]#[CH:1])[NH2:3] → C[C@@H]1[C@@H](Br)O[C:2](=[CH2:1])[NH:3]1 (rearrangement): broken N3–H4; formed C1–H4, C2–N3; Ea = 71.5 kcal/mol   ΔE -44.1 kcal/mol